Easiest reactions found, calculated (gas phase, electronic energies; relative to separate molecules; products apart, ions in contact; machine-learned potential)

{"reactant": "O=[N+]([O-])CCCl.[CH2-][S+](C)C", "reactions_kcal_mol": [{"product": "C=O.CSC.O=NCCCl", "barrier": 18, "reaction_energy": -35, "error": 1, "type": "loss of formaldehyde"}, {"product": "CON(CCCl)OCSC", "barrier": 39, "reaction_energy": -41, "error": 2}, {"product": "C=S(C)(C)=O.O=NCCCl", "barrier": 64, "reaction_energy": 2, "error": 1, "type": "substitution at oxygen"}]}


{"reactant": "C1C2CN12.C1O[SiH2]1", "reactions_kcal_mol": [{"product": "C1OCN2CC2[SiH2]1", "barrier": 37, "reaction_energy": -40, "error": 1}]}


{"reactant": "C/N=C(\\F)OC.S=C=CN(S)S", "reactions_kcal_mol": [{"product": "C=NC(F)(OC)/C(S)=C/N(S)S", "barrier": 28, "reaction_energy": -22, "error": 1, "type": "addition"}, {"product": "C=N/C(F)=[O+]\\C.[S-]/C=C/N(S)S", "barrier": 40, "reaction_energy": 20, "error": 2, "type": "hydrogen transfer between molecules"}]}


{"reactant": "ClC1=NNC1.O=C1C2=C1C2Br", "reactions_kcal_mol": [{"product": "[O-]C1=CC(Br)/C1=[N+]1/NC=C1Cl", "barrier": 25, "reaction_energy": -51, "error": 1}]}